Lowest calculated barriers found (electronic energies, gas phase; products apart, ions in contact; closed-shell steps only; from a machine-learned potential)

From CC/C=C(/C)C(F)P

| product | barrier (kJ/mol) | reaction energy (kJ/mol) | kind |
|---|---|---|---|
| CC/C=C(/C)C=P.F | 210 ± 2 | 20 ± 2 | loss of hydrogen fluoride |
| C/C=C/C(C)=C/P.F | 231 ± 2 | 21 ± 2 | loss of hydrogen fluoride |
| C.C=C/C(C)=C(/F)P | 333 ± 2 | 69 ± 2 | loss of methane |

---

From CC(N)(C=O)CS

| product | barrier (kJ/mol) | reaction energy (kJ/mol) | kind |
|---|---|---|---|
| CC([NH3+])([C-]=O)CS | 244 ± 2 | 239 ± 2 | [1,3] hydrogen shift |
| CC([NH3+])(C=O)[CH-]S | 281 ± 2 | 224 ± 2 | [1,3] hydrogen shift |
| CC(N)(S)CC=O | 304 ± 2 | -10 ± 2 |  |
| CC(=[NH2+])C=O.C[S-] | 315 ± 2 | 158 ± 2 |  |
| C=S.CC(N)C=O | 373 ± 2 | 123 ± 2 |  |

---

From C/C=C(\C)C(OC)=C(C)C

| product | barrier (kJ/mol) | reaction energy (kJ/mol) | kind |
|---|---|---|---|
| C=C(C)/C(OC)=C(/C)CC | 170 ± 2 | 9 ± 2 | [1,5] hydrogen shift |

---

From C=C=C(F)CSC=C

| product | barrier (kJ/mol) | reaction energy (kJ/mol) | kind |
|---|---|---|---|
| C=C(F)C(=C)CC=S | 102 ± 2 | -89 ± 2 | [3,3] sigmatropic shift |
| C=C=S.C=CC(=C)F | 182 ± 2 | 12 ± 2 |  |

---

From C=C1CCC(=C)C1=NC

| product | barrier (kJ/mol) | reaction energy (kJ/mol) | kind |
|---|---|---|---|
| C=NC1=C(C)CCC1=C | 142 ± 3 | -19 ± 3 | [1,5] hydrogen shift |
| C=N[C@]12C[C@H]1CCC2=C | 283 ± 3 | 43 ± 3 |  |

---

From C[C@H](O)[C@@H]1CCSC1=C=N

| product | barrier (kJ/mol) | reaction energy (kJ/mol) | kind |
|---|---|---|---|
| CC=O.N=CC1=CCCS1 | 171 ± 3 | 16 ± 3 | loss of acetaldehyde |
| C[C@H](O)[C@@H]1CCS[C@H]1C#N | 207 ± 3 | -102 ± 3 |  |
| C[C@@H]1OC(=N)[C@H]2SCC[C@@H]12 | 238 ± 3 | -126 ± 3 |  |
| N=C[C@@]12C[C@H](O)[C@@H]1CCS2 | 259 ± 9 | -15 ± 3 |  |
| C=CC1CCSC1=C=N.O | 301 ± 3 | 68 ± 3 | loss of water |
| C=C[C@H](C(=S)C=N)[C@H](C)O | 341 ± 3 | 36 ± 3 |  |

---

From CCNC(C)=C=CN

| product | barrier (kJ/mol) | reaction energy (kJ/mol) | kind |
|---|---|---|---|
| CC/N=C(C)/C=C/N | 171 ± 2 | -84 ± 2 | [1,3] hydrogen shift |
| CC/N=C(C)/C=C\N | 193 ± 2 | -110 ± 2 | [1,3] hydrogen shift |
| C=C.CC(=N)/C=C\N | 204 ± 9 | -23 ± 2 | loss of ethylene |

---

From O=C[C@H]1C=CCC[C@H]1Cl

| product | barrier (kJ/mol) | reaction energy (kJ/mol) | kind |
|---|---|---|---|
| O[C@H]1[C@H]2C=CC[C@@H](Cl)[C@@H]12 | 177 ± 3 | 70 ± 3 |  |
| O/C=C1/C=CCCC1Cl | 275 ± 3 | 2 ± 3 | [1,3] hydrogen shift |
| C=O.ClC1C=CC=CC1 | 283 ± 3 | 116 ± 3 | loss of formaldehyde |
| ClC1CC=CCC1.[C-]#[O+] | 321 ± 3 | -6 ± 3 | loss of carbon monoxide |